Computed reactions, easiest found (electronic energies, gas phase; reactants and products apart; from a machine-learned potential, ±0.5 kcal/mol)

From CBC.FCCBr

| product | barrier (kcal/mol) | reaction energy (kcal/mol) | kind |
|---|---|---|---|
| CB(C)C(Br)CF.[H][H] | 28.5 | -0.5 |  |
| C.CBC(Br)CF | 35.8 | -4.0 |  |
| C.CBC(F)CBr | 38.3 | -1.2 |  |
| CB(C)F.CCBr | 43.4 | -58.2 |  |
| CB(C)Br.CCF | 50.5 | -36.9 |  |